Computed activation energies (gas phase, no zero-point energy; from a machine-learned potential, ±0.8 kcal/mol)

C=C(F)CO/C=C\OC(C)=O
→ C=C(F)CC(C=O)OC(C)=O: barrier 29.0 kcal/mol
→ C=C(F)[CH-]/[O+]=C\COC(C)=O: barrier 65.1 kcal/mol